Lowest calculated barriers found (electronic energies, gas phase; reactants and products apart; closed-shell steps only)

From NNCOCS.OP1COCO1

| product | barrier (kJ/mol) | reaction energy (kJ/mol) | kind |
|---|---|---|---|
| COCOP(O)N(N)COCS | 247 ± 4 | -70 ± 4 |  |

* * *

From Oc1nnc(O)[nH]1

| product | barrier (kJ/mol) | reaction energy (kJ/mol) | kind |
|---|---|---|---|
| O=c1[nH]nc(O)[nH]1 | 192 ± 2 | -57 ± 2 | [1,3] hydrogen shift |
| OC1=NC(O)N=N1 | 261 ± 2 | 102 ± 2 | [1,5] hydrogen shift |
| N/C(O)=N\N=C=O | 306 ± 2 | 29 ± 2 |  |
| Oc1nnc([OH2+])[n-]1 | 308 ± 2 | 254 ± 2 | [1,3] hydrogen shift |

* * *

From C/C(Cl)=C\[SiH3].CC=C=S

| product | barrier (kJ/mol) | reaction energy (kJ/mol) | kind |
|---|---|---|---|
| C=C(Cl)C([SiH3])C(=S)CC | 168 ± 3 | -102 ± 3 | addition |

* * *

From CCC(F)NC

| product | barrier (kJ/mol) | reaction energy (kJ/mol) | kind |
|---|---|---|---|
| CC/C=N/C.F | 170 ± 2 | 59 ± 2 | loss of hydrogen fluoride |
| CC/C=N\C.F | 173 ± 2 | 75 ± 2 | loss of hydrogen fluoride |
| C/C=C\NC.F | 176 ± 2 | 79 ± 2 | loss of hydrogen fluoride |
| C/C=C/NC.F | 179 ± 2 | 80 ± 2 | loss of hydrogen fluoride |
| CNC1CC1.F | 237 ± 2 | 122 ± 2 | loss of hydrogen fluoride |
| C/C=C\F.CN | 329 ± 2 | 118 ± 2 | loss of methylamine |
| CCC=N.CF | 405 ± 2 | 97 ± 2 | loss of fluoromethane |
| CC/C(F)=N/C.[H][H] | 432 ± 2 | 114 ± 2 | loss of hydrogen |
| C/N=C/F.CC | 463 ± 2 | 85 ± 2 | loss of ethane |
| C/N=C\F.CC | 476 ± 2 | 82 ± 2 | loss of ethane |

* * *

From BCN(C)CF

| product | barrier (kJ/mol) | reaction energy (kJ/mol) | kind |
|---|---|---|---|
| BC(F)N(C)C | 297 ± 2 | 1 ± 2 |  |
| B/C=N/C.CF | 362 ± 9 | 82 ± 2 | loss of fluoromethane |
| BCN=C.CF | 389 ± 2 | 79 ± 2 | loss of fluoromethane |

* * *

From C=CC(=N)SF.C[SiH](C)O

| product | barrier (kJ/mol) | reaction energy (kJ/mol) | kind |
|---|---|---|---|
| C=CC(N)(O[SiH](C)C)SF | 155 ± 3 | -47 ± 3 | addition |
| C=CC(N[Si](C)(C)O)SF | 174 ± 3 | -180 ± 3 | addition |
| C/C=C(/N[Si](C)(C)O)SF | 207 ± 3 | -204 ± 3 | addition |
| C[SiH](C)OCCC(=N)SF | 213 ± 3 | -58 ± 3 | addition |
| C[Si](C)(O)CCC(=N)SF | 217 ± 3 | -144 ± 3 | addition |
| CC(O[SiH](C)C)C(=N)SF | 235 ± 3 | -71 ± 3 | addition |

* * *

From C=C1C=C(C)C[SiH]1N

| product | barrier (kJ/mol) | reaction energy (kJ/mol) | kind |
|---|---|---|---|
| C=C(C)/C=C1/C[SiH]1N | 271 ± 2 | 171 ± 2 | [1,5] shift of a group |
| C=C(C)/C=C(/C)[SiH]=N | 298 ± 2 | 196 ± 2 |  |
| C=C1[C@H]2C[C@H]2C[Si@H]1N | 304 ± 9 | 61 ± 2 |  |
| C=C/C=C(/C)C[SiH]=N | 317 ± 2 | 188 ± 2 |  |
| C[C@]12C=C(C1)[Si@H](N)C2 | 358 ± 3 | 276 ± 2 | ring closure (ring of 4) |
| C=C1C=C(C)[SiH](N)C1 | 359 ± 3 | -4 ± 2 | [1,5] hydrogen shift |

* * *

From C/C=C/C(F)CC(C)C

| product | barrier (kJ/mol) | reaction energy (kJ/mol) | kind |
|---|---|---|---|
| C=C(C)C.CC/C=C/F | 263 ± 3 | 106 ± 3 |  |
| C=C/C=C/CC(C)C.F | 294 ± 3 | 51 ± 3 | loss of hydrogen fluoride |
| CC=C=CCC(C)C.F | 306 ± 3 | 106 ± 3 | loss of hydrogen fluoride |
| C=C/C=C\CC(C)C.F | 315 ± 3 | 53 ± 3 | loss of hydrogen fluoride |